Calculated barriers for different R in [R]CCC(Cl)Br (loss of hydrogen chloride) (gas phase, electronic energies; products apart; closed-shell steps only; lowest routes found)

R = allyl: C=CCCCC(Cl)Br → C=CCC/C=C/Br.Cl

| R | barrier (kJ/mol) | reaction energy (kJ/mol) |
|---|---|---|
| 2-hydroxyethyl | 248 ± 2 | 70 ± 2 |
| 4-fluorophenyl | 249 ± 4 | 73 ± 4 |
| H | 251 ± 1 | 70 ± 1 |
| trifluoromethyl | 254 ± 3 | 76 ± 3 |
| allyl | 255 ± 2 | 73 ± 2 |
| ethynyl | 258 ± 2 | 78 ± 2 |